Easiest reactions found, calculated (gas phase, no zero-point energy; relative to separate molecules; products apart, ions in contact; closed-shell steps only)

CC(N)=C=NC1=NN1

| product | barrier (kcal/mol) | reaction energy (kcal/mol) | kind |
|---|---|---|---|
| CC(N)(C#N)NC#N | 13.2 ± 0.7 | -82.8 ± 0.6 |  |
| C/C(N)=C\N=C1N=N1 | 51.1 ± 0.6 | -18.8 ± 0.6 | [1,5] hydrogen shift |
| C=C(N)C#N.[C]1NN1 | 52.9 ± 0.7 | 23.6 ± 0.6 |  |

---

CN(C)/C=C\C#N.c1c[nH]cn1

| product | barrier (kcal/mol) | reaction energy (kcal/mol) | kind |
|---|---|---|---|
| CN(C)C(CC#N)C1N=CC=N1 | 31.3 ± 0.8 | 0.6 ± 0.8 | addition |
| CN(C)C=C=C=NC1NC=CN1 | 52.9 ± 0.8 | 46.3 ± 0.8 | addition |
| CN(/C=C\C#N)CC1N=CCN1 | 73.3 ± 0.9 | 0.0 ± 0.8 | addition |

---

C1=CCC=C1.N#C/C=C\c1cccs1

| product | barrier (kcal/mol) | reaction energy (kcal/mol) | kind |
|---|---|---|---|
| N#C[C@@H]1[C@H](c2cccs2)[C@H]2C=C[C@@H]1C2 | 16.9 ± 1.0 | -22.9 ± 1.0 | [4+2] cycloaddition |
| N#C[C@@H]1C=C2SC=C[C@H]2[C@@H]2C=CC[C@@H]21 | 25.4 ± 1.0 | -17.6 ± 1.0 | [4+2] cycloaddition |
| C1=C[C@@H](c2cccs2)[C@@H]2C=CC[C@@H]2N=1 | 45.4 ± 1.0 | 21.1 ± 1.0 | [4+2] cycloaddition |

---

BOC(=S)CF.FC1=NNCO1

| product | barrier (kcal/mol) | reaction energy (kcal/mol) | kind |
|---|---|---|---|
| BOC([S-])CF.FC1=[O+]CN=N1 | 38.6 ± 2.2 | 35.2 ± 2.3 | hydrogen transfer between molecules |

---

CN(C)C.N#C/C=C\C(F)F

| product | barrier (kcal/mol) | reaction energy (kcal/mol) | kind |
|---|---|---|---|
| CN(C)CN=C=CCC(F)F | 45.0 ± 2.1 | -0.1 ± 0.8 | addition |

---

CC(C)C(=O)/C=C\O

| product | barrier (kcal/mol) | reaction energy (kcal/mol) | kind |
|---|---|---|---|
| CC(C)/C(O)=C/C=O | 4.1 ± 0.3 | 0.4 ± 0.3 | [1,5] hydrogen shift |

---

CC[C@@H](NO)[C@H](N)F

| product | barrier (kcal/mol) | reaction energy (kcal/mol) | kind |
|---|---|---|---|
| CCC(C=N)NO.F | 44.8 ± 0.6 | 17.0 ± 0.6 | loss of hydrogen fluoride |
| CC/C(=C/N)NO.F | 47.9 ± 0.6 | 18.5 ± 0.6 | loss of hydrogen fluoride |
| CCC(=N)C(N)F.O | 65.0 ± 0.6 | -25.9 ± 0.6 | loss of water |
| CC[C@@H](O)N[C@H](N)F | 86.8 ± 0.6 | -37.8 ± 0.6 |  |

---

COC/C=C\C#N.O=CO

| product | barrier (kcal/mol) | reaction energy (kcal/mol) | kind |
|---|---|---|---|
| COCCC(C#N)OC=O | 46.8 ± 0.7 | -10.1 ± 0.7 | addition |
| COC[C@@H]1C=C=N[C@@H](O)O1 | 55.5 ± 0.7 | 48.4 ± 0.7 | [4+2] cycloaddition |

---

C[C@@H]1OP[C@@]1(O)Br

| product | barrier (kcal/mol) | reaction energy (kcal/mol) | kind |
|---|---|---|---|
| Br.CC1OPC1=O | 31.5 ± 0.6 | 7.0 ± 0.5 | loss of hydrogen bromide |
| C[C@@H]1OP(Br)[C@H]1O | 38.1 ± 0.5 | -29.3 ± 0.5 |  |
| C[C@@H](Br)[C@@]1(O)OP1 | 42.9 ± 0.5 | 1.0 ± 0.5 |  |
| C/C=C(\O)Br.O=P | 43.7 ± 0.5 | 18.6 ± 0.5 | retro-[2+2] cycloaddition |
| Br.CC12O[PH]1=C2O | 45.2 ± 0.5 | 21.3 ± 0.5 | loss of hydrogen bromide |
| CC1OP(Br)C1=O.[H][H] | 55.2 ± 0.5 | -1.8 ± 0.5 | loss of hydrogen |

---

C=N/C(=N/C(C)=O)OC

| product | barrier (kcal/mol) | reaction energy (kcal/mol) | kind |
|---|---|---|---|
| COC1=NCN1C(C)=O | 34.9 ± 0.7 | 1.0 ± 0.6 | ring closure (ring of 4) |
| C=NC(=O)/N=C(/C)OC | 57.2 ± 0.6 | -2.8 ± 0.6 | [1,5] shift of a group |
| C=N/C(=N/C(=C)O)OC | 69.8 ± 0.6 | 17.0 ± 0.6 | [1,3] hydrogen shift |

---

BC.N#C/C=C\c1ccc(C#N)cc1

| product | barrier (kcal/mol) | reaction energy (kcal/mol) | kind |
|---|---|---|---|
| CB/N=C/C=C\c1ccc(C#N)cc1 | 6.6 ± 1.0 | -33.8 ± 1.0 | addition |

---

C=CC#N.O=[N+]([O-])O

| product | barrier (kcal/mol) | reaction energy (kcal/mol) | kind |
|---|---|---|---|
| C=CC(=N)O[N+](=O)[O-] | 20.3 ± 0.6 | -1.7 ± 0.6 | addition |
| N#CC1CON(O)O1 | 30.7 ± 0.6 | -2.6 ± 0.6 | [3+2] cycloaddition |
| N#CCCO[N+](=O)[O-] | 34.5 ± 0.6 | -15.2 ± 0.6 | addition |
| CC(C#N)O[N+](=O)[O-] | 38.1 ± 0.6 | -12.7 ± 0.6 | addition |
| C=CC1=NON(O)O1 | 46.2 ± 0.6 | 23.5 ± 0.6 | [3+2] cycloaddition |